Computed reactant, transition state and product (gas phase, electronic energies; machine-learned potential, ±0.5 kcal/mol)

C=C(O)C#CC#CC → CC1=C=C=C=C(O)C1 (ring closure (ring of 6))

14
reactant, positions in Å
C 0.3 3.3 -0.9
C -0.6 2.3 -0.9
O -1.8 2.4 -1.5
C -0.3 1.0 -0.4
C -0.1 -0.1 0.1
C 0.2 -1.3 0.6
C 0.4 -2.4 1.0
C 0.7 -3.7 1.6
H 1.3 3.2 -0.4
H 0.1 4.3 -1.3
H -1.9 3.3 -1.9
H 1.8 -3.8 1.8
H 0.5 -4.5 0.8
H 0.1 -3.9 2.4

14
transition state, 70.9 kcal/mol above the reactant
C 0.2 0.9 -0.2
C -0.8 1.1 -1.1
O -1.8 2.0 -0.9
C -1.0 0.1 -2.1
C -0.7 -1.1 -1.7
C -0.3 -1.8 -0.6
C 0.2 -1.1 0.3
C 1.1 -1.2 1.6
H 1.2 0.6 -0.6
H 0.3 1.5 0.7
H -1.5 2.6 -0.2
H 2.0 -0.6 1.5
H 1.4 -2.3 1.7
H 0.5 -0.9 2.4

14
product, 54.3 kcal/mol relative to the reactant
C -0.0 0.6 0.1
C -0.9 0.9 -1.1
O -1.2 2.2 -1.3
C -1.4 -0.0 -2.0
C -0.9 -1.1 -1.5
C -0.2 -1.8 -0.6
C 0.3 -0.9 0.3
C 1.2 -1.2 1.5
H 0.9 1.2 -0.1
H -0.5 1.0 1.0
H -0.8 2.8 -0.6
H 2.1 -0.6 1.4
H 1.4 -2.2 1.5
H 0.7 -0.9 2.4

Bond lengths, start to saddle to product (Å; atoms in order): C1-C7 6.05, 2.03, 1.52


CC1CCCC(=S)O1 → C=CCCCC(=O)S

18
reactant, positions in Å
C -1.1 0.8 -1.6
C -1.1 0.6 -0.1
C 0.2 1.1 0.6
C 1.4 0.2 0.3
C 1.0 -1.2 0.8
C -0.4 -1.7 0.4
S -0.7 -3.2 0.2
O -1.3 -0.8 0.3
H -1.0 1.8 -1.8
H -2.0 0.4 -2.0
H -0.3 0.2 -2.0
H -1.9 1.1 0.4
H 0.0 1.2 1.7
H 0.4 2.2 0.3
H 2.3 0.6 0.8
H 1.6 0.2 -0.7
H 1.7 -1.9 0.6
H 1.0 -1.1 1.9

18
transition state, 42.7 kcal/mol above the reactant
C -1.1 0.4 -1.6
C -1.1 0.9 -0.3
C 0.1 1.3 0.5
C 1.3 0.3 0.4
C 1.0 -1.0 1.1
C -0.3 -1.5 0.6
S -0.3 -2.4 -0.9
O -1.3 -0.9 1.0
H -0.2 0.7 -2.2
H -2.0 0.4 -2.1
H -0.9 -0.8 -1.4
H -2.1 1.1 0.2
H -0.2 1.5 1.5
H 0.4 2.3 0.1
H 2.2 0.8 0.8
H 1.5 0.1 -0.6
H 1.8 -1.7 0.9
H 0.9 -0.8 2.2

18
product, 8.6 kcal/mol relative to the reactant
C -1.0 1.1 -1.7
C -1.0 1.3 -0.3
C 0.3 1.5 0.5
C 1.3 0.3 0.3
C 0.9 -1.0 1.1
C -0.4 -1.6 0.6
S -0.2 -2.5 -0.9
O -1.5 -1.4 1.1
H -0.1 1.1 -2.2
H -1.9 1.0 -2.2
H -1.5 -2.8 -1.1
H -1.9 1.3 0.2
H 0.0 1.6 1.5
H 0.8 2.4 0.2
H 2.2 0.6 0.7
H 1.4 0.1 -0.7
H 1.6 -1.7 1.0
H 0.7 -0.7 2.1

Bond lengths, start to saddle to product (Å; atoms in order): C1-H11 1.09, 1.26, 3.97; C2-O8 1.45, 2.20, 3.13; S7-H11 4.14, 1.78, 1.34